Isomers, calculated energies in kcal/mol (electronic energies, gas phase; best shapes found; from a machine-learned potential, ±0.6 kcal/mol)

| isomer | energy |
|---|---|
| O=C1N=CC/C1=C\Br | 0 |
| Br[C@H]1OC2=NC=C[C@@H]21 | 43 |
| Br[C@H]1OC2=NC=C[C@H]21 | 43 |
| BrC12N=CCC1=CO2 | 52 |
| BrC1OC2=C1CC=N2 | 57 |